Computed reactions, easiest found (electronic energies, gas phase; reactants and products apart; closed-shell steps only)

**C/N=C(\C)C=N.CNC1=C(C)S1**

| product | reaction energy (kcal/mol) | barrier (kcal/mol) | kind |
|---|---|---|---|
| C=C1S[C@@]1(NC)[C@H](N)/C(C)=N/C | -40.9 ± 0.8 | 26.9 ± 0.9 | addition |


**C=NC#C[SiH2]C(=C)C**

| product | reaction energy (kcal/mol) | barrier (kcal/mol) | kind |
|---|---|---|---|
| CC12CCN=C=C1[SiH2]2 | 20.8 ± 0.6 | 36.6 ± 0.6 |  |
| C=C1CCN=C=C[SiH2]1 | -18.0 ± 0.6 | 81.0 ± 0.6 |  |
| C=NC1=C[SiH2]C(C)=C1 | -28.8 ± 0.6 | 84.3 ± 0.6 |  |


**C/N=C(/C)N(C)C(C)C**

| product | reaction energy (kcal/mol) | barrier (kcal/mol) | kind |
|---|---|---|---|
| C/N=C(\C)NC.C=CC | 12.9 ± 0.6 | 54.1 ± 0.6 | loss of propene |
| C.C=N/C(C)=N/C(C)C | 7.9 ± 0.6 | 75.4 ± 0.6 | loss of methane |
| C/C=N/C.C=NC(C)C | 17.2 ± 0.6 | 94.9 ± 0.7 |  |
| C/C=N/C.CN=C(C)C | 14.1 ± 0.6 | 101.3 ± 2.1 |  |


**CCN(C)C(O)C=S**

| product | reaction energy (kcal/mol) | barrier (kcal/mol) | kind |
|---|---|---|---|
| C=NCC.O/C=C\S | 15.2 ± 0.6 | 41.2 ± 0.6 |  |
| CCNC.O=CC=S | 17.5 ± 0.6 | 42.5 ± 0.6 |  |
| CC[NH+](C)C(O)[C-]=S | 47.5 ± 0.6 | 55.6 ± 0.6 | [1,3] hydrogen shift |
| CCN(C)C=C=S.O | 20.2 ± 0.6 | 60.4 ± 0.6 | loss of water |
| CCN(C)/C(O)=C\S | -1.1 ± 0.6 | 65.8 ± 0.6 | [1,3] hydrogen shift |
| C=C.CNC(O)C=S | 21.3 ± 0.6 | 71.1 ± 0.6 | loss of ethylene |


**NNCCOF.O/N=C\S**

| product | reaction energy (kcal/mol) | barrier (kcal/mol) | kind |
|---|---|---|---|
| NN(CCOF)C(S)NO | -8.8 ± 0.7 | 44.0 ± 0.7 | addition |


**N#C/C(N)=C/Br.NCC1CN1S**

| product | reaction energy (kcal/mol) | barrier (kcal/mol) | kind |
|---|---|---|---|
| N=C=C(N)[C@@H](Br)SN1C[C@H]1CN | 6.1 ± 0.9 | 51.1 ± 0.9 | addition |
| NCC1CN1SN[C]/C(N)=C/Br | 32.3 ± 0.8 | 51.6 ± 0.8 | addition |


**NC(CCl)C(=S)C(=O)Cl**

| product | reaction energy (kcal/mol) | barrier (kcal/mol) | kind |
|---|---|---|---|
| Cl.O=C1NC(CCl)C1=S | 10.7 ± 0.6 | 25.1 ± 0.6 | loss of hydrogen chloride |
| [NH2+]=C(CCl)/C([S-])=C(\O)Cl | 13.6 ± 0.7 | 48.9 ± 2.1 | [1,4] hydrogen shift |
| N=CCCl.OC(Cl)=C=S | 49.3 ± 0.6 | 51.8 ± 0.6 |  |
| O[C@@]1(Cl)N[C@@H](CCl)C1=S | 14.3 ± 0.6 | 52.3 ± 0.6 |  |
| NC(Cl)CC(=S)C(=O)Cl | -5.0 ± 0.6 | 57.3 ± 0.6 |  |


**C[C@@H]1CNPC=N[C@@]1(C)O**

| product | reaction energy (kcal/mol) | barrier (kcal/mol) | kind |
|---|---|---|---|
| CC(=O)C(C)CNPC=N | 2.6 ± 0.7 | 44.0 ± 0.7 |  |
| CC1=NC=PNCC1C.O | 4.5 ± 0.7 | 49.3 ± 0.7 | loss of water |
| C/C=C/NPC/N=C(/C)O | 1.5 ± 0.7 | 59.9 ± 0.7 |  |
| C=C(O)C(C)CNPC=N | 12.9 ± 0.7 | 66.3 ± 0.7 |  |
| C.CC1CNP=CN=C1O | 0.1 ± 0.7 | 72.6 ± 0.7 | loss of methane |


**C=C1C=C(C)NCC1**

| product | reaction energy (kcal/mol) | barrier (kcal/mol) | kind |
|---|---|---|---|
| CC1=CC(C)=NCC1 | -2.3 ± 0.6 | 71.2 ± 0.6 | [1,5] hydrogen shift |
| C=C1C=C(C)[NH2+]C[CH-]1 | 66.8 ± 0.6 | 73.5 ± 0.6 | hydrogen shift |
| C=C.C=C=CC(C)=N | 54.4 ± 0.6 | 79.2 ± 0.6 | retro-[4+2] cycloaddition |
| C=C1CCN[C@@H]2C[C@H]12 | 22.0 ± 0.6 | 80.4 ± 2.1 |  |
| C=C1C=C(C)CCN1 | 1.6 ± 0.6 | 82.5 ± 0.6 | [1,5] hydrogen shift |
| C=N/C(C)=C\C(=C)C | 24.4 ± 0.6 | 106.0 ± 0.6 |  |


**O=C(Oc1ccccc1)C1CC1**

| product | reaction energy (kcal/mol) | barrier (kcal/mol) | kind |
|---|---|---|---|
| C=CCC(=O)Oc1ccccc1 | -2.3 ± 0.5 | 65.7 ± 2.1 |  |
| C=C(C)C(=O)Oc1ccccc1 | -6.3 ± 0.5 | 75.9 ± 2.1 |  |


**C/C(=C/F)C(C)[SiH3]**

| product | reaction energy (kcal/mol) | barrier (kcal/mol) | kind |
|---|---|---|---|
| C/C=C(/C)C(F)[SiH3] | 3.5 ± 0.5 | 54.2 ± 0.5 | [1,3] shift of a group |
| C[C@@H]1[SiH2][C@]1(C)CF | 9.8 ± 0.5 | 60.2 ± 0.5 |  |
| C=C(C)C(C)[SiH2]F | -52.5 ± 0.5 | 70.2 ± 0.5 |  |
| CC1=CC1C.F[SiH3] | 9.6 ± 0.5 | 78.7 ± 0.5 |  |
| C/C=C(/F)C(C)[SiH3] | -1.5 ± 0.5 | 110.3 ± 0.5 |  |


**C=N/C(O)=C(/CC)CS**

| product | reaction energy (kcal/mol) | barrier (kcal/mol) | kind |
|---|---|---|---|
| CCC(=C/S)/C(O)=N\C | -8.7 ± 0.6 | 33.9 ± 0.7 | [1,5] hydrogen shift |
| CCC1(CS)CN=C1O | -3.5 ± 0.6 | 37.5 ± 0.6 | ring closure (ring of 4) |
| C=[NH+]/C([O-])=C(/CC)CS | 17.0 ± 0.6 | 42.2 ± 0.6 | [1,3] hydrogen shift |
| CCC1CSCN=C1O | -27.2 ± 0.6 | 46.4 ± 2.1 |  |
| C=NC(=O)C(=C)CC.S | 7.2 ± 0.6 | 53.4 ± 0.6 | loss of hydrogen sulfide |
| CCC1(/C(O)=N/C)CS1 | -8.7 ± 0.6 | 56.5 ± 2.1 |  |
| C.C=NC(=O)C(=C)CS | 8.5 ± 0.6 | 66.0 ± 0.7 | loss of methane |